Calculated barriers (electronic energies, gas phase; relative to separate molecules; closed-shell steps only; machine-learned potential, ±0.6 kcal/mol)

C/C=C/NBS.NOC(F)SBr
* CC[C@H](NBS)NO[C@H](F)SBr, Ea = 56 kcal/mol  (addition)
* C[C@H](CNBS)NO[C@@H](F)SBr, Ea = 68 kcal/mol  (addition)

CC(O)/C=C/C(=O)CN
* C[C@H]1O[C@H]1/C=C(\O)CN, Ea = 52 kcal/mol
* C[C@H](O)[C@H]1CC(=O)[C@@H]1N, Ea = 69 kcal/mol
* CC(O)/C=C/C(O)=C/N, Ea = 78 kcal/mol  ([1,3] hydrogen shift)
* C.NCC(=O)/C=C/C=O, Ea = 90 kcal/mol  (loss of methane)
* C=CC(=O)CN.CC=O, Ea = 91 kcal/mol  (loss of acetaldehyde)

C[C@H]1C(=S)S[C@@H]1/N=N/O
* C[C@H]1C(=S)S[C@@H]1NN=O, Ea = 34 kcal/mol  ([1,3] hydrogen shift)
* CC(=C=S)C(S)/N=N/O, Ea = 69 kcal/mol
* C=CC(=S)S/C=N/NO, Ea = 70 kcal/mol
* CC1C(=S)S/C1=N/NO, Ea = 71 kcal/mol  ([1,3] hydrogen shift)

CC(=N)CNC(C)(C)O
* CC(=N)CN.CC(C)=O, Ea = 39 kcal/mol  (loss of acetone)
* CC(=N)CN=C(C)C.O, Ea = 53 kcal/mol  (loss of water)
* C.CC(=N)CNC(C)=O, Ea = 78 kcal/mol  (loss of methane)
* C=C(N)CNC(C)(C)O, Ea = 92 kcal/mol  ([1,3] hydrogen shift)
* C.CC(C)(O)NCC#N, Ea = 102 kcal/mol  (loss of methane)

C=C=C([C@H](C)C=C)[C@H](O)CC
* C=C1CC=C(C)[C@H]1[C@H](O)CC, Ea = 71 kcal/mol
* C=C=C(C=O)C(C)C=C.CC, Ea = 93 kcal/mol  (loss of ethane)
* C=C=C1[C@H](C)CCCC[C@H]1O, Ea = 99 kcal/mol

CC1=C(C=S)CC=C1
* CC1=CCC=C1C=S, Ea = 31 kcal/mol  ([1,5] hydrogen shift)
* CC1=CC=CC1C=S, Ea = 35 kcal/mol  ([1,5] hydrogen shift)
* CC1=CC=C/C1=C\S, Ea = 37 kcal/mol  ([1,7] hydrogen shift)